Ring closure (ring of 6), calculated (gas phase, no zero-point energy; closed-shell steps only; ±0.03 eV)

(barrier, reaction energy; eV)
CS(=O)(=O)C(Cl)CCC[O-] | CS1(=O)([O-])OCCCC1Cl | 1.16 | 0.94
CC#CC(Cl)CCC[O-] | C/[C-]=C1\OCCCC1Cl | 0.65 | -0.06
C=C=CC#CC1=CC(=S)O1 | C=C1C=C=C=C2OC(=S)C12 | 2.31 | 0.83
C#CC(Cl)CCC[O-] | [CH-]=C1OCCCC1Cl | 0.71 | -0.18
C=CC1=NC=NCC1=O | O=C1CN2C=NC1=CC2 | 2.85 | 2.09